Computed activation energies (gas phase, no zero-point energy; relative to separate molecules; closed-shell steps only)

# NC1=C(F)C[C@@H]2CN=C[C@H]1C2

| product | barrier (kcal/mol) | kind |
|---|---|---|
| N[C@@H]1[C@@H]2C[C@H]3C=N[C@@H]2[C@]1(F)C3 | 69.8 ± 2.1 |  |
| C=CC/C(F)=C(N)\C=C/N=C | 72.0 ± 0.8 |  |
| N=C1[C@@H]2C[C@H]3CN(C2)[C@]1(F)C3 | 74.0 ± 2.1 |  |
| [NH3+]C1=C(F)CC2C[N-]C=C1C2 | 79.2 ± 0.8 | [1,3] hydrogen shift |
| C=C(F)[C@H](N)[C@H]1C=NC=CC1 | 80.8 ± 0.8 |  |
| C=NCC1C=CCC(F)=C1N | 89.0 ± 2.1 |  |
| N=C=C(F)CC1CCC=NC1 | 115.2 ± 0.8 |  |

# B[C@@H]1CC=C(O)C[C@H](Cl)[C@H]1F

| product | barrier (kcal/mol) | kind |
|---|---|---|
| BC1=CC(Cl)CC(O)=CC1.F | 56.6 ± 0.8 | loss of hydrogen fluoride |
| B[C@@H]1CCC(=O)C[C@H](Cl)[C@H]1F | 62.5 ± 0.8 | [1,3] hydrogen shift |
| B[C@@H]1CC=C(O)C=C[C@H]1F.Cl | 65.0 ± 0.8 | loss of hydrogen chloride |
| B/C=C(\F)[C@@H](Cl)C[C@H](O)C=C | 66.6 ± 0.8 |  |
| BC1C=C(Cl)CC(O)=CC1.F | 67.7 ± 0.8 | loss of hydrogen fluoride |
| BC1CC=C(O)CC=C1F.Cl | 69.3 ± 0.8 | loss of hydrogen chloride |
| BC(CCC(=C)O)/C(F)=C/Cl | 79.9 ± 0.8 |  |

# C=C=C(Cl)SCN=C

| product | barrier (kcal/mol) | kind |
|---|---|---|
| C=NCC(=C)C(=S)Cl | 17.1 ± 0.6 | [3,3] sigmatropic shift |
| C=C=C=S.C=NCCl | 51.7 ± 0.6 |  |

# CCC1(C)CSP1

| product | barrier (kcal/mol) | kind |
|---|---|---|
| C=C(C)CC.P=S | 43.2 ± 0.5 | retro-[2+2] cycloaddition |
| CC1(C)CPSC1 | 95.0 ± 2.1 |  |
| CC/C(C)=P\SC | 106.0 ± 0.5 |  |

# C=C1CC1(Cl)Cl.O=C1C(=O)N1O

| product | barrier (kcal/mol) | kind |
|---|---|---|
| CC1(ON2C(=O)C2=O)CC1(Cl)Cl | 42.9 ± 0.9 | addition |

# COC(=O)CC(N)(C#N)Cc1ccccc1

| product | barrier (kcal/mol) | kind |
|---|---|---|
| C=C(O)OC.N#CC(=N)Cc1ccccc1 | 57.2 ± 1.1 |  |

# CC(N)(N)C#N

| product | barrier (kcal/mol) | kind |
|---|---|---|
| CC(=N)C#N.N | 58.0 ± 0.4 | loss of ammonia |
| C=C(N)C#N.N | 73.6 ± 0.4 | loss of ammonia |
| CC(N)=C=NN | 91.1 ± 0.4 | [1,3] shift of a group |
| C.N#CC(=N)N | 100.3 ± 0.4 | loss of methane |

# C=CCC(N)(O)C#N

| product | barrier (kcal/mol) | kind |
|---|---|---|
| C=CCC(=O)C#N.N | 40.6 ± 0.6 | loss of ammonia |
| C=CC.N#CC(N)=O | 44.3 ± 0.6 | loss of propene |
| C=CC.N#CC(=N)O | 53.8 ± 0.6 | loss of propene |
| C=CCN=C=C(N)O | 55.9 ± 0.6 | [3,3] sigmatropic shift |
| C=CCC(=N)C#N.O | 60.4 ± 0.6 | loss of water |